Lowest calculated barriers found (gas phase, no zero-point energy; reactants and products apart; closed-shell steps only; from a machine-learned potential)

**FCC1(S)CC1.NCC1(F)C=C1**
  NC/C(F)=C\CSC1(CF)CC1   barrier 41 ± 1 kcal/mol; ΔE -50 ± 1 kcal/mol
  NC[C@@]1(F)C[C@H]1SC1(CF)CC1   barrier 59 ± 1 kcal/mol; ΔE -42 ± 1 kcal/mol

**C/C(N)=C(\S)C(C)O**
  C/C=C(/S)C(C)=N.O   barrier 38 ± 1 kcal/mol; ΔE 14 ± 1 kcal/mol

**CC1COSC(=O)O1**
  C=CCOSC(=O)O   barrier 60 ± 1 kcal/mol; ΔE 8 ± 1 kcal/mol
  CCC1OS1.O=C=O   barrier 66 ± 1 kcal/mol; ΔE 1 ± 1 kcal/mol
  C/C=C/OSC(=O)O   barrier 68 ± 1 kcal/mol; ΔE 7 ± 1 kcal/mol
  CC(C=O)OC(O)=S   barrier 83 ± 1 kcal/mol; ΔE -6 ± 1 kcal/mol

**CCC1=C(C)O[BH2-]C1=[SH+]**
  CCC1=C(C)OBC1S   barrier 12 ± 1 kcal/mol; ΔE -12 ± 1 kcal/mol
  BO/C(C)=C(\C=S)CC   barrier 51 ± 1 kcal/mol; ΔE 13 ± 1 kcal/mol
  CCC1C(=S)[BH2-][O+]=C1C   barrier 59 ± 1 kcal/mol; ΔE 18 ± 1 kcal/mol
  C.C=C1C(=S)[BH2-][O+]=C1C   barrier 72 ± 1 kcal/mol; ΔE 34 ± 1 kcal/mol

**C=C=C1C=NCC1C**
  C=CC/N=C\C#CC   barrier 55 ± 1 kcal/mol; ΔE 23 ± 1 kcal/mol
  C=CC1=CN=CC1C   barrier 74 ± 1 kcal/mol; ΔE -14 ± 1 kcal/mol
  C=N/C=C1/C(=C)C1C   barrier 74 ± 1 kcal/mol; ΔE 36 ± 1 kcal/mol
  C=C=C=C/N=C\CC   barrier 92 ± 1 kcal/mol; ΔE 31 ± 1 kcal/mol

**O=C1O[C@@]2(O)C=C(F)[C@@H]1CO2**
  O=C=O.OC1=CC(F)=CCO1   barrier 21 ± 1 kcal/mol; ΔE -4 ± 1 kcal/mol
  O=C1C=C(F)C(C(=O)O)CO1   barrier 33 ± 1 kcal/mol; ΔE -17 ± 1 kcal/mol
  C=O.O=c1cc(F)cc(O)o1   barrier 33 ± 1 kcal/mol; ΔE 15 ± 1 kcal/mol
  O=C1C=C(F)C(CO)C(=O)O1   barrier 51 ± 1 kcal/mol; ΔE -10 ± 1 kcal/mol

**COCC/N=C(\N=S)C(C)Cl**
  COC/C=N/C(=N\S)C(C)Cl   barrier 11 ± 2 kcal/mol; ΔE -22 ± 2 kcal/mol
  C=CCl.COCCN=C=NS   barrier 45 ± 2 kcal/mol; ΔE 11 ± 2 kcal/mol
  C=C/C(N=S)=N/CCOC.Cl   barrier 56 ± 2 kcal/mol; ΔE 20 ± 2 kcal/mol

**C=C1NS[SiH2]OC1/C=C\Br**
  CC(=N)C(/C=C\Br)O[SiH]=S   barrier 43 ± 1 kcal/mol; ΔE -16 ± 1 kcal/mol
  Br[C@@H]1C=C[C@]2(C1)NS[SiH2]O2   barrier 50 ± 1 kcal/mol; ΔE -25 ± 1 kcal/mol
  C=C1N=S2[SiH2]OC1C2CBr   barrier 51 ± 1 kcal/mol; ΔE 21 ± 1 kcal/mol
  Br.C1=CC2O[SiH2]SNC2=C1   barrier 53 ± 1 kcal/mol; ΔE 1 ± 1 kcal/mol
  BrC[C@@H]1CC2=NS[SiH2]O[C@@H]21   barrier 55 ± 1 kcal/mol; ΔE -8 ± 1 kcal/mol
  C=C(/C=C/CBr)NS[SiH]=O   barrier 59 ± 1 kcal/mol; ΔE 7 ± 1 kcal/mol
  CC1=NS[SiH2]OC1/C=C\Br   barrier 60 ± 1 kcal/mol; ΔE -8 ± 1 kcal/mol
  C=C(C=C=CBr)NS[SiH2]O   barrier 71 ± 1 kcal/mol; ΔE 11 ± 1 kcal/mol
  C=C(N=S)C(/C=C\Br)O[SiH3]   barrier 77 ± 2 kcal/mol; ΔE 50 ± 2 kcal/mol